Loss of hydrogen sulfide, calculated reaction energy and barrier (gas phase, electronic energies; products apart; closed-shell steps only; from a machine-learned potential, ±0.6 kcal/mol)

reaction energy, barrier in kcal/mol
- CN[C@@H]1C=C([C@@H](C)CS)O1 → C=C(C)C1=CC(NC)O1.S: 16, 72
- C[C@@H](CC(S)S)[C@H](S)Br → C[C@@H](CC=S)[C@H](S)Br.S: 19, 48
- CN[C@@H]1[C@H](S)C[C@@]1(C)CS → CN[C@@H]1C=C[C@@]1(C)CS.S: 28, 77
- CC(=O)[C@@]1(C)O[C@]1(O)S → CC(=O)C1(C)OC1=O.S: 8, 47
- CC(S)C1=C(N)CC1 → C/C=C1/CCC1=N.S: 16, 36
- CC1=NSCC1S → Cc1ccsn1.S: 0, 53